Calculated start, saddle point and product (gas phase, no zero-point energy; ±0.8 kcal/mol)

C#C[C@@]1(O)O[C@@H]2N[C@@H]21 → C#CC(=O)C(N)C=O

13
reactant, positions in Å
C 2.77 0.72 0.62
C 1.58 0.71 0.43
C 0.14 0.63 0.21
O -0.51 1.60 0.93
O -0.17 0.68 -1.23
C -0.70 -0.62 -1.16
N -1.83 -0.59 -0.22
C -0.43 -0.79 0.26
H 3.82 0.75 0.78
H -1.45 1.43 0.78
H -0.66 -1.26 -2.03
H -2.28 -1.50 -0.23
H -0.12 -1.62 0.87

13
transition state, 22 kcal/mol above the reactant
C 2.82 0.88 0.73
C 1.64 0.79 0.52
C 0.22 0.64 0.29
O -0.62 1.45 0.82
O -0.00 0.60 -1.39
C -0.62 -0.57 -1.20
N -1.74 -0.43 -0.07
C -0.35 -0.84 0.19
H 3.86 0.99 0.91
H -1.64 0.66 0.44
H -0.89 -1.22 -2.02
H -2.44 -1.14 0.00
H -0.09 -1.70 0.78

13
product, -38 kcal/mol relative to the reactant
C 2.80 0.50 0.79
C 1.60 0.62 0.76
C 0.16 0.69 0.70
O -0.48 1.57 1.22
O 0.38 0.58 -2.06
C -0.29 -0.29 -1.56
N -1.95 -0.55 0.14
C -0.53 -0.44 -0.06
H 3.86 0.43 0.82
H -2.35 0.39 0.15
H -0.83 -1.04 -2.17
H -2.16 -0.96 1.04
H -0.05 -1.39 0.22

Changing bonds at start, saddle and product (Å; atoms numbered as listed): C3-O5 1.48, 1.70, 2.77; O4-H10 0.97, 1.34, 2.46; C6-N7 1.47, 1.60, 2.40; N7-H10 2.28, 1.20, 1.01


C=[O+]C.c1coc(-c2ccncc2)c1 → C=[O+]CC1(c2ccco2)C=CN=CC1 (addition)

26
reactant, positions in Å
C 3.86 -1.13 1.27
C 3.21 -0.54 0.15
C 1.99 -0.11 0.59
O 1.84 -0.41 1.92
C 2.99 -1.02 2.31
C 0.89 0.57 -0.04
C -0.23 0.99 0.71
C -1.27 1.65 0.06
N -1.31 1.88 -1.26
C -0.24 1.48 -1.96
C 0.86 0.83 -1.41
H 4.84 -1.57 1.30
H 3.60 -0.43 -0.85
H 3.04 -1.32 3.34
H -0.25 0.86 1.78
H -2.12 2.01 0.63
H -0.27 1.68 -3.03
H 1.68 0.54 -2.05
C -1.64 -1.05 -0.13
O -2.85 -1.05 0.16
C -3.81 -0.37 -0.73
H -1.28 -0.66 -1.07
H -1.00 -1.60 0.56
H -3.27 0.16 -1.51
H -4.46 -1.15 -1.11
H -4.36 0.31 -0.09

26
transition state, 39 kcal/mol above the reactant
C 2.65 -1.60 1.67
C 2.34 -1.02 0.40
C 1.13 -0.42 0.54
O 0.66 -0.59 1.81
C 1.61 -1.31 2.48
C 0.20 0.28 -0.38
C -0.74 1.19 0.30
C -1.33 2.26 -0.49
N -0.86 2.63 -1.64
C 0.26 1.98 -2.15
C 0.82 0.90 -1.59
H 3.53 -2.16 1.93
H 2.95 -1.05 -0.49
H 1.39 -1.52 3.51
H -0.58 1.38 1.36
H -2.17 2.81 -0.09
H 0.67 2.43 -3.05
H 1.65 0.38 -2.05
C -0.73 -0.86 -1.12
O -1.45 -1.49 -0.11
C -2.40 -0.70 0.40
H -1.38 -0.36 -1.84
H -0.07 -1.58 -1.58
H -3.13 -0.30 -0.31
H -2.78 -1.07 1.34
H -1.80 0.37 0.66

26
product, +25 kcal/mol relative to the reactant
C 2.69 -1.51 1.72
C 2.40 -0.83 0.49
C 1.08 -0.52 0.53
O 0.52 -0.95 1.70
C 1.53 -1.55 2.41
C 0.15 0.20 -0.38
C -0.55 1.36 0.34
C -1.30 2.22 -0.64
N -0.91 2.43 -1.84
C 0.31 1.83 -2.22
C 0.85 0.77 -1.60
H 3.64 -1.90 2.04
H 3.09 -0.60 -0.30
H 1.25 -1.95 3.37
H 0.23 1.96 0.82
H -2.22 2.70 -0.33
H 0.78 2.26 -3.09
H 1.74 0.29 -1.97
C -0.86 -0.76 -1.03
O -1.66 -1.47 0.03
C -2.74 -1.00 0.40
H -1.58 -0.25 -1.67
H -0.37 -1.58 -1.54
H -3.16 -0.11 -0.07
H -3.25 -1.52 1.21
H -1.19 1.02 1.15

Changing bonds at start, saddle and product (Å; atoms numbered as listed): C21-H26 1.08, 1.26, 2.65; C6-C19 3.00, 1.64, 1.53; C7-H26 4.26, 1.39, 1.09